[R]C=C=O with vinyl alcohol (addition): computed barriers for 12 substituents R (gas phase, electronic energies; relative to separate molecules; lowest routes found; machine-learned potential)

R = trifluoromethoxy: C=CO.O=C=COC(F)(F)F → O=CC/C(O)=C/OC(F)(F)F

barrier, kcal/mol
C=CO.O=C=COC(F)(F)F → O=CC/C(O)=C/OC(F)(F)F: 1.0 ± 0.8
C=CO.COC=C=O → CO/C=C(\O)CC=O: 3.6 ± 0.3
C=CO.CC(=O)NC=C=O → CC(=O)N/C=C(\O)CC=O: 7.8 ± 0.7
C=CO.O=C=Cc1ccncc1 → O=CC/C(O)=C/c1ccncc1: 9.0 ± 0.8
C=CO.O=C=CC(F)F → O=CC/C(O)=C/C(F)F: 9.6 ± 0.6
C=CO.O=C=CC1CO1 → O=CC/C(O)=C/C1CO1: 10.5 ± 0.4
C=CO.O=C=CCc1ccccc1 → O=CC/C(O)=C/Cc1ccccc1: 11.1 ± 0.5
C=CO.CSC=C=O → CS/C=C(\O)CC=O: 11.3 ± 0.6
C=CO.O=C=CC1CC1 → O=CC/C(O)=C/C1CC1: 11.6 ± 0.4
C=CO.COC(=O)C=C=O → COC(=O)/C=C(\O)CC=O: 12.2 ± 0.4
C=CO.O=C=CC=O → O=C/C=C(\O)CC=O: 12.3 ± 0.3
C=C=O.C=CO → C=C(O)CC=O: 13.3 ± 0.2